Isomers by computed energy, kcal/mol (gas phase, no zero-point energy; best shapes found; ±0.8 kcal/mol)

N[C@@]1(O)CN2CC[C@@]1(F)OC2 < NCOC1(F)CCN=C1CO < N[C@@]1(CO)N2CC[C@@]1(F)OC2 < NC1(CO)C(F)=CCN1CO < [NH3+][C-](CO)C1(F)CCN=CO1
0.0, 7.6, 14.0, 21.4, 53.2

CS/C(=N\CCO)NCN < CSC1(NCN)NCCO1 < CS/C(=N/CCO)NCN
0.0, 0.3, 3.8